Calculated reactions, lowest barriers found (gas phase, no zero-point energy; relative to the pair in contact; products in contact; ±0.7 kcal/mol)

Start: C=[N+]([O-])[O-].COC[N+](=O)[O-]

| product | barrier (kcal/mol) | reaction energy (kcal/mol) |
|---|---|---|
| COC=[N+]([O-])[O-].C[N+](=O)[O-] | 18.1 | 3.3 |
| C=[N+]([O-])OCOC.O=N[O-] | 22.9 | 8.0 |
| COCC[N+](=O)[O-].O=N[O-] | 28.2 | -20.0 |